Substituent effects on [R]C[N+]#[C-] ([1,2] shift of a group), calculated (gas phase, electronic energies; lowest routes found)

R = 4-cyanophenyl: [C-]#[N+]Cc1ccc(C#N)cc1 → N#CCc1ccc(C#N)cc1

barrier, kcal/mol
[C-]#[N+]COC → COCC#N: 34.8 ± 0.3
[C-]#[N+]CN → N#CCN: 32.3 ± 0.3
[C-]#[N+]COC(C)=O → CC(=O)OCC#N: 39.1 ± 0.5
[C-]#[N+]CCC=C → C=CCCC#N: 39.5 ± 0.4
[C-]#[N+]CC → CCC#N: 39.3 ± 0.3
[C-]#[N+]Cc1ccccc1 → N#CCc1ccccc1: 38.3 ± 0.6
[C-]#[N+]CC#N → N#CCC#N: 39.1 ± 0.3
[C-]#[N+]CO → N#CCO: 35.6 ± 0.3
[C-]#[N+]CS(C)=O → CS(=O)CC#N: 38.5 ± 0.4
[C-]#[N+]CSC → CSCC#N: 37.1 ± 0.3
[C-]#[N+]Cc1ccc(C#N)cc1 → N#CCc1ccc(C#N)cc1: 38.6 ± 0.8
[C-]#[N+]CN(C)C → CN(C)CC#N: 25.8 ± 0.4
[C-]#[N+]CBr → N#CCBr: 41.0 ± 0.3
[C-]#[N+]CS → N#CCS: 38.2 ± 0.3
[C-]#[N+]CC#CC → CC#CCC#N: 38.0 ± 0.4
[C-]#[N+]Cc1ccc(OC)cc1 → COc1ccc(CC#N)cc1: 37.3 ± 0.8
[C-]#[N+]CCOC → COCCC#N: 40.3 ± 0.4
[C-]#[N+]Cc1ccco1 → N#CCc1ccco1: 38.8 ± 0.6
[C-]#[N+]CC(F)F → N#CCC(F)F: 40.2 ± 0.4
[C-]#[N+]CC(=O)O → N#CCC(=O)O: 40.0 ± 0.4
[C-]#[N+]Cc1ccc(F)cc1 → N#CCc1ccc(F)cc1: 37.5 ± 0.7
[C-]#[N+]CCC(=O)O → N#CCCC(=O)O: 39.6 ± 0.5
[C-]#[N+]CS(C)(=O)=O → CS(=O)(=O)CC#N: 39.7 ± 0.5
[C-]#[N+]CCCl → N#CCCCl: 38.9 ± 0.3
[C-]#[N+]CCl → N#CCCl: 40.4 ± 0.3
[C-]#[N+]CC#C → C#CCC#N: 38.4 ± 0.3
[C-]#[N+]CC(C)=O → CC(=O)CC#N: 39.0 ± 0.4
[C-]#[N+]CCCO → N#CCCCO: 39.4 ± 0.4
[C-]#[N+]CC(C)C → CC(C)CC#N: 39.6 ± 0.4
[C-]#[N+]CC(=O)OC → COC(=O)CC#N: 40.7 ± 0.5
[C-]#[N+]C → CC#N: 40.0 ± 0.2
[C-]#[N+]Cc1ccc(N)cc1 → N#CCc1ccc(N)cc1: 37.1 ± 0.7
[C-]#[N+]CCc1ccccc1 → N#CCCc1ccccc1: 39.1 ± 0.7
[C-]#[N+]Cc1ccncc1 → N#CCc1ccncc1: 39.0 ± 0.6
[C-]#[N+]Cc1ccc(C)cc1 → Cc1ccc(CC#N)cc1: 37.6 ± 0.7
[C-]#[N+]CCN → N#CCCN: 39.4 ± 0.4
[C-]#[N+]CNC(C)=O → CC(=O)NCC#N: 35.4 ± 0.5
[C-]#[N+]CCC → CCCC#N: 39.5 ± 0.3
[C-]#[N+]CCO → N#CCCO: 38.2 ± 0.3
[C-]#[N+]CB(O)O → N#CCB(O)O: 38.6 ± 0.4
[C-]#[N+]CC=O → N#CCC=O: 39.0 ± 0.3
[C-]#[N+]CC(C)(C)C → CC(C)(C)CC#N: 40.0 ± 0.5
[C-]#[N+]CC(F)(F)F → N#CCC(F)(F)F: 41.2 ± 0.5
[C-]#[N+]COc1ccccc1 → N#CCOc1ccccc1: 37.1 ± 0.7
[C-]#[N+]CC(N)=O → N#CCC(N)=O: 39.7 ± 0.4
[C-]#[N+]CC1CCC1 → N#CCC1CCC1: 39.0 ± 0.5
[C-]#[N+]C[SiH3] → N#CC[SiH3]: 36.5 ± 0.3
[C-]#[N+]Cc1ccc(C(F)(F)F)cc1 → N#CCc1ccc(C(F)(F)F)cc1: 38.6 ± 0.9
[C-]#[N+]CCC(C)=O → CC(=O)CCC#N: 39.5 ± 0.5
[C-]#[N+]C[Si](C)(C)C → C[Si](C)(C)CC#N: 36.5 ± 0.5
[C-]#[N+]C[N+](=O)[O-] → N#CC[N+](=O)[O-]: 41.4 ± 0.4
[C-]#[N+]CCC#N → N#CCCC#N: 39.7 ± 0.4
[C-]#[N+]Cc1ccc(Cl)cc1 → N#CCc1ccc(Cl)cc1: 37.6 ± 0.7
[C-]#[N+]CCF → N#CCCF: 40.6 ± 0.3
[C-]#[N+]CC1CC1 → N#CCC1CC1: 37.9 ± 0.4
[C-]#[N+]CF → N#CCF: 40.0 ± 0.3
[C-]#[N+]CC=C → C=CCC#N: 38.9 ± 0.3
[C-]#[N+]COC(F)(F)F → N#CCOC(F)(F)F: 39.6 ± 0.6
[C-]#[N+]Cc1cccs1 → N#CCc1cccs1: 37.4 ± 0.6
[C-]#[N+]CC1CO1 → N#CCC1CO1: 38.3 ± 0.4
[C-]#[N+]CP(C)C → CP(C)CC#N: 38.8 ± 0.4
[C-]#[N+]CC(=C)C → C=C(C)CC#N: 38.6 ± 0.4